Ring closure (ring of 5): 10 computed examples (gas phase, no zero-point energy)

reaction energy, barrier in kJ/mol
C=C(CC=S)N(C)N | C=C1CC([S-])[NH2+]N1C | 33 ± 2 | 67 ± 2
C=[O+]Cc1ccc(OC)cc1 | COC1=CC2COCC2=C[CH+]1 | 23 ± 2 | 73 ± 2
CC(N)C(=O)OC#CC#N | CC1[NH2+]/C(=[C-]\C#N)OC1=O | 65 ± 3 | 79 ± 3
O=C(C1=CC1)C1N=CC1=S | [O-]C1=C2C[C@H]2[N+]2=CC(=S)[C@@H]12 | 71 ± 9 | 109 ± 3
C=C=C(F)SC(=C)O | C=C1CC(O)=[S+][C-]1F | 23 ± 9 | 137 ± 3
C=C(C=O)C(=C=N)ON | N=C=C1O[NH2+]C/C1=C\[O-] | 142 ± 3 | 147 ± 3
C=C(CCN)C(C)=O | C/C([O-])=C1\CC[NH2+]C1 | 145 ± 2 | 149 ± 2
C=COC#CC(=O)C=O | O=CC(=O)C1=[C-][O+]=CC1 | 78 ± 2 | 200 ± 2
C=C(C)S/N=C/C | CC1=S=NC(C)C1 | 33 ± 2 | 202 ± 2
C=C=C(C)C(=C)OC(C)N | C=[C-][C@]1(C)[NH2+][C@@H](C)OC1=C | 201 ± 3 | 220 ± 3